Calculated reactions and barriers (electronic energies, gas phase; reactants and products apart; machine-learned potential, ±0.6 kcal/mol)

C[OH:4].O=[C:1]=C[CH:2](F)[F:3]>>C[O:4][C:1](=O)/C=[CH:2]/F.[FH:3]
broken C2-F3, O4-H5; formed C1-O4, F3-H5
activation energy 18.4 kcal/mol, ΔE = -22.9 kcal/mol

C[OH:3].FC(F)C=[C:1]=[O:2]>>C[O:3]/[C:1](=C/C(F)F)[OH:2]
broken O3-H4; formed C1-O3, O2-H4
activation energy 26.8 kcal/mol, ΔE = -19.2 kcal/mol

C[OH:3].O=[C:2]=[CH:1]C(F)F>>C[O:3][C:2](=O)[CH2:1]C(F)F
broken O3-H4; formed C1-H4, C2-O3
activation energy 33.6 kcal/mol, ΔE = -42.9 kcal/mol

CO.FC(F)[CH:1]=C=[O:2]>>CO.FC(F)[C:1]#C[OH:2]
broken C1-H3; formed O2-H3
activation energy 54.2 kcal/mol, ΔE = 34.0 kcal/mol

O=[C:2]=[CH:1]C(F)F.O[CH3:3]>>O=[CH:2][CH:1](C(F)F)[CH2:3]O
broken C3-H4; formed C1-C3, C2-H4
activation energy 57.0 kcal/mol, ΔE = -25.7 kcal/mol

C[CH:1]=C=[N:2][CH:3](F)[OH:4]>>C[CH2:1]C#[N:2].F[CH:3]=[O:4]
broken N2-C3, O4-H5; formed C1-H5
activation energy 24.5 kcal/mol, ΔE = -20.0 kcal/mol

CC=C=N[CH:1]([OH:2])[F:3]>>CC=C=N[CH:1]=[O:2].[FH:3]
broken C1-F3, O2-H4; formed F3-H4
activation energy 41.8 kcal/mol, ΔE = 9.0 kcal/mol

CC=C=[N:1][CH:2](F)[OH:3]>>CC=C=[NH:1].F[CH:2]=[O:3]
broken N1-C2, O3-H4; formed N1-H4
activation energy 46.9 kcal/mol, ΔE = 7.5 kcal/mol

CC=[C:1]=N[CH:2](F)[OH:3]>>C/C=[C:1](\N=[CH:2]/F)[OH:3]
broken C2-O3; formed C1-O3
activation energy 54.0 kcal/mol, ΔE = -5.3 kcal/mol

C[CH:1]=C=N[CH:2](O)[F:3]>>C[C:1]#C/N=[CH:2]/O.[FH:3]
broken C1-H4, C2-F3; formed F3-H4
activation energy 57.9 kcal/mol, ΔE = 17.4 kcal/mol

FCOC#[C:2]/N=N\[CH3:1]>>FCO[C]/[CH:2]=N/N=[CH2:1]
broken C1-H3; formed C2-H3
activation energy 40.6 kcal/mol, ΔE = 5.4 kcal/mol

FCO[C:2]#C/N=N\[CH3:1]>>FCO[CH:2]=C=NN=[CH2:1]
broken C1-H3; formed C2-H3
activation energy 41.1 kcal/mol, ΔE = -20.6 kcal/mol